Calculated relative energies of isomers, kJ/mol (gas phase, no zero-point energy; best shapes found; ±3 kJ/mol)

CON1CC=CC1=O < COn1cccc1O < CO/N=C/CC=C=O
0, 42, 83

FC[Si]1(Br)CCCCN1 < FC[Si@H]1CCC[C@@H](Br)N1 < F[C@H](Br)[Si@H]1CCCCN1 < C=CCC[Si@@H](N)[C@H](F)Br < C=N[Si@H](CCC)[C@H](F)Br < N=CCCC[SiH2]C(F)Br
0, 136, 158, 209, 248, 306